Computed reactions, easiest found (electronic energies, gas phase; reactants and products apart; closed-shell steps only)

C=C1CS[C@H](C)N=N[C@]1(C)F

| product | reaction energy (kcal/mol) | barrier (kcal/mol) | kind |
|---|---|---|---|
| C/C(F)=C1/CSC(C)C1.N#N | -62.9 ± 0.8 | 27.4 ± 2.2 | loss of nitrogen |
| C=C(C)C(C)(F)/N=N\C(C)=S | +2.3 ± 0.8 | 48.6 ± 0.8 |  |
| C=C(C=S)C(C)(F)N/N=C\C | +0.3 ± 0.8 | 52.3 ± 0.8 |  |
| CC1=C(CF)CSC(C)N=N1 | -1.5 ± 0.8 | 62.3 ± 0.8 | [1,3] shift of a group |
| C=C1CSC(C)=NNC1(C)F | -17.6 ± 0.8 | 65.9 ± 0.8 | [1,3] hydrogen shift |

COC(=O)OCc1ccco1.CS

| product | reaction energy (kcal/mol) | barrier (kcal/mol) | kind |
|---|---|---|---|
| COC(O)(OCc1ccco1)SC | +8.7 ± 0.9 | 42.2 ± 0.9 | addition |
| COC(=O)OC[C@H]1OC=C[C@@H]1SC | -5.8 ± 0.9 | 47.5 ± 1.0 | addition |
| COC(=O)OCC1(CS)C=CCO1 | -5.0 ± 0.9 | 62.9 ± 0.9 | addition |

CN1CN[C@H](O)[C@@H]1O

| product | reaction energy (kcal/mol) | barrier (kcal/mol) | kind |
|---|---|---|---|
| CN(CN)C(O)C=O | +6.5 ± 0.6 | 35.0 ± 0.6 |  |
| CNCNC(O)C=O | +7.7 ± 0.6 | 45.4 ± 0.6 |  |
| CN1CN=CC1O.O | +11.0 ± 0.6 | 61.1 ± 0.6 | loss of water |
| CN(C=O)CNCO | -8.1 ± 0.6 | 86.2 ± 0.6 |  |
| CN1CNCC1(O)O | -3.7 ± 0.6 | 95.9 ± 0.6 |  |

CCN(CCCl)/C(O)=C/[SiH2]C

| product | reaction energy (kcal/mol) | barrier (kcal/mol) | kind |
|---|---|---|---|
| C=CCl.CC/N=C(\O)C[SiH2]C | +15.6 ± 0.8 | 57.7 ± 0.8 |  |
| C=C.C[SiH2]C/C(O)=N\CCCl | +12.7 ± 0.8 | 60.0 ± 0.8 | loss of ethylene |
| C=C.C[SiH2]C/C(O)=N/CCCl | +15.9 ± 0.8 | 60.6 ± 0.8 | loss of ethylene |
| CC/N=C(\O)C(CCCl)[SiH2]C | -9.6 ± 0.8 | 84.9 ± 0.8 | [1,3] shift of a group |

CP(C)C[NH2+][B-](F)(F)F

| product | reaction energy (kcal/mol) | barrier (kcal/mol) | kind |
|---|---|---|---|
| CP(C)CNB(F)F.F | +30.8 ± 0.6 | 42.5 ± 0.6 | loss of hydrogen fluoride |

CO[C@]1(CCl)C[C@@H](C)C1=O

| product | reaction energy (kcal/mol) | barrier (kcal/mol) | kind |
|---|---|---|---|
| CO[C@]1(CCl)C(=O)C[C@H]1C | +1.6 ± 0.7 | 49.4 ± 0.7 |  |
| C=O.CC1CC(CCl)=C1O | +22.8 ± 0.7 | 63.1 ± 0.7 | loss of formaldehyde |
| C=CCC(C=O)(CCl)OC | +5.5 ± 0.7 | 77.5 ± 0.7 |  |
| CCCC1(CCl)OCC1=O | -3.8 ± 0.7 | 88.7 ± 0.8 |  |